Calculated barriers (electronic energies, gas phase; closed-shell steps only; ±0.7 kcal/mol)

C[C@@]1([CH:2]=[CH2:1])C[C@H]([NH:3]C)C1=S → C[C@@]12C[C@@H](C1=S)[N:3](C)[C@H:2]2[CH3:1] (rearrangement): broken N3–H4; formed C1–H4, C2–N3; activation energy 83 kcal/mol